Loss of acetaldehyde: 10 computed examples (gas phase, electronic energies; products apart; closed-shell steps only)

(barrier, reaction energy; eV)
C=CNC#CNC(C)O>>C=CNC=C=N.CC=O  1.44 ± 0.03  0.26 ± 0.03
CC(C)=C(F)CC(C)O>>C=C(F)C(C)C.CC=O  2.03 ± 0.03  0.73 ± 0.03
C=CO/N=C/C(=O)CC>>CC=O.CCC(=O)C#N  1.22 ± 0.03  -1.36 ± 0.03
C=COCC(/C=N/C)NC>>C=C(/C=N/C)NC.CC=O  2.18 ± 0.03  -0.24 ± 0.03
C=COC(C)(O)OC>>CC=O.COC(C)=O  1.13 ± 0.01  -0.55 ± 0.01
CC(=O)CC[SiH3]>>C1C[SiH2]1.CC=O  3.55 ± 0.02  1.68 ± 0.02
C=CNC#CNC(C)O>>C=CNC#CN.CC=O  2.21 ± 0.03  0.65 ± 0.03
CC(=O)CCCCO>>C=CCCO.CC=O  3.45 ± 0.02  1.26 ± 0.01
C=COC(=C)N=C>>C#CN=C.CC=O  2.63 ± 0.02  1.11 ± 0.02
C/C=C(\CC(C)O)C(P)(P)S>>C=C(CC)C(P)(P)S.CC=O  1.92 ± 0.03  0.64 ± 0.03